Easiest reactions found, calculated (gas phase, no zero-point energy; reactants and products apart; closed-shell steps only; from a machine-learned potential)

C/C=C1/ON1C(C)=S
- CC1=NC(=O)C(C)S1: barrier 9 ± 2 kcal/mol   ΔE = -95 ± 1 kcal/mol

BrC1=C2CCN2S1.C=C=C(F)CC
- CC/C(F)=C1/CCN2SC(Br)=C2C1: barrier 68 ± 1 kcal/mol   ΔE = -78 ± 1 kcal/mol

BCO.OCCCCF
- CCCCO.OCBF: barrier 37 ± 1 kcal/mol   ΔE = -54 ± 1 kcal/mol

CC(C)(Cl)C(C)(S)CN
- C=C(CN)C(C)(C)Cl.S: barrier 64 ± 1 kcal/mol   ΔE = 20 ± 1 kcal/mol
- CC(C)(Cl)C(C)(N)CS: barrier 65 ± 1 kcal/mol   ΔE = -3 ± 1 kcal/mol
- C/C(=C\N)C(C)(C)Cl.S: barrier 66 ± 1 kcal/mol   ΔE = 13 ± 1 kcal/mol
- CC(=S)C(C)(C)Cl.CN: barrier 73 ± 1 kcal/mol   ΔE = 21 ± 1 kcal/mol
- CC(=S)CN.CC(C)Cl: barrier 78 ± 1 kcal/mol   ΔE = 19 ± 1 kcal/mol

CO[C@@]1(F)CO[C@@]12O[C@@H]2[SiH3]
- CO[C@@]1(F)CO[C@@H]([SiH3])C1=O: barrier 47 ± 1 kcal/mol   ΔE = -32 ± 1 kcal/mol
- CO[C@@]1(F)CO[C@]1(O)C=[SiH2]: barrier 64 ± 1 kcal/mol   ΔE = -1 ± 1 kcal/mol
- COC1=CO[C@@]12O[C@@H]2[SiH3].F: barrier 66 ± 1 kcal/mol   ΔE = 30 ± 1 kcal/mol
- C=C(F)OC.O=C1OC1[SiH3]: barrier 68 ± 1 kcal/mol   ΔE = 4 ± 1 kcal/mol

CCCC(C)=C=C(F)C(C)=S
- C=C(S)C(F)=C=C(C)CCC: barrier 60 ± 1 kcal/mol   ΔE = 5 ± 1 kcal/mol
- C=C(/C=C(/F)C(C)=S)CCC: barrier 63 ± 1 kcal/mol   ΔE = -7 ± 1 kcal/mol
- CCCC#C/C(F)=C(/C)SC: barrier 68 ± 1 kcal/mol   ΔE = 6 ± 1 kcal/mol

ClC12CNCP1C2
- ClCC1=PCNC1: barrier 53 ± 2 kcal/mol   ΔE = 1 ± 1 kcal/mol
- C=C1CNCP1Cl: barrier 53 ± 2 kcal/mol   ΔE = -15 ± 1 kcal/mol
- Cl[C@@]12C[C@@H]1NCP2: barrier 87 ± 2 kcal/mol   ΔE = 13 ± 1 kcal/mol

CO[C@@H]1C(N)=CC[C@]1(C)CN
- C=N.CO[C@@H]1C(N)=CC[C@H]1C: barrier 103 ± 1 kcal/mol   ΔE = 22 ± 1 kcal/mol

C1=CCCC1.C1CNCSC1
- C1CCC(N2CCCSC2)C1: barrier 52 ± 1 kcal/mol   ΔE = -17 ± 1 kcal/mol

C=C(C=S)COC(=N)S
- C=C(C=S)COC(N)=S: barrier 36 ± 1 kcal/mol   ΔE = -12 ± 1 kcal/mol
- C=C(C=S)CO.N=C=S: barrier 47 ± 1 kcal/mol   ΔE = 6 ± 1 kcal/mol
- CC1=CSSC(=N)OC1: barrier 53 ± 1 kcal/mol   ΔE = -12 ± 1 kcal/mol
- SC12CC(=CSN1)CO2: barrier 55 ± 1 kcal/mol   ΔE = 20 ± 1 kcal/mol
- C=C1COC(=N)SSC1: barrier 60 ± 1 kcal/mol   ΔE = -12 ± 1 kcal/mol
- CC1(C=S)COC(S)=N1: barrier 77 ± 1 kcal/mol   ΔE = -12 ± 1 kcal/mol

C/C=N/C=C=S.PN=C=CS
- C/C=[N+]1/C=C([S-])C(S)/C1=N/P: barrier 9 ± 1 kcal/mol   ΔE = -36 ± 1 kcal/mol

CCOC(C)(C=C=O)CSC
- CC=O.CSC/C(C)=C/C=O: barrier 50 ± 1 kcal/mol   ΔE = 2 ± 1 kcal/mol
- CCO.CSCC(C)=C=C=O: barrier 62 ± 1 kcal/mol   ΔE = 30 ± 1 kcal/mol
- CSCC1(C)CC(=O)CCO1: barrier 70 ± 1 kcal/mol   ΔE = -24 ± 1 kcal/mol
- C=C.CSCC(C)(O)C=C=O: barrier 71 ± 1 kcal/mol   ΔE = 17 ± 1 kcal/mol
- CSC[C@@]1(C)C=C(O)[C@H](C)O1: barrier 75 ± 1 kcal/mol   ΔE = -14 ± 1 kcal/mol